Calculated reactions (gas phase, electronic energies; relative to separate molecules; from a machine-learned potential)

# Cl.NC(=O)CC(N)=O

| product | barrier (kcal/mol) | kind |
|---|---|---|
| N[C@]1(Cl)C[C@@](N)(O)O1 | 32.0 ± 0.6 |  |


# C=CCCC(N)=O.Cl

| product | barrier (kcal/mol) | kind |
|---|---|---|
| C=CCCC(N)(O)Cl | 15.1 ± 0.6 | addition |
| C=CCCC(=O)Cl.N | 22.4 ± 0.6 |  |
| N[C@@]1(O)CC[C@H](Cl)C1 | 39.9 ± 0.6 |  |
| NC(=O)CCCCCl | 42.2 ± 0.6 | addition |


# Cl.NCC(N)=O

| product | barrier (kcal/mol) | kind |
|---|---|---|
| NCC(N)(O)Cl | 13.3 ± 0.4 | addition |
| C=N.Cl.NC=O | 47.9 ± 0.4 |  |


# COc1ccc(NC(C)=O)cc1.Cl

| product | barrier (kcal/mol) | kind |
|---|---|---|
| COc1ccc(NC(C)(O)Cl)cc1 | 13.9 ± 0.9 | addition |
| COC1(Cl)C=CC(NC(C)=O)=CC1 | 35.9 ± 0.9 | addition |
| COC1=CC=C(NC(C)=O)CC1Cl | 44.7 ± 0.9 | addition |
| CO[C@@H]1C=CC(NC(C)=O)=C[C@H]1Cl | 50.3 ± 0.9 | addition |
| C.COc1ccc(N=C=O)cc1.Cl | 59.8 ± 0.9 | loss of methane |


# Cc1ccc(CC(N)=O)cc1.Cl

| product | barrier (kcal/mol) | kind |
|---|---|---|
| CC1=CC=C(CC(N)=O)C(Cl)C1 | 38.4 ± 0.9 | addition |
| CC1(Cl)C=CC(CC(N)=O)=CC1 | 47.0 ± 0.9 | addition |
| CC1=CC=C(CC(N)=O)CC1Cl | 47.3 ± 0.9 | addition |
| Cc1ccc(C)cc1.Cl.N=C=O | 62.0 ± 0.8 | loss of isocyanic acid |


# Cl.NC(=O)Cc1ccncc1

| product | barrier (kcal/mol) | kind |
|---|---|---|
| NC(O)(Cl)Cc1ccncc1 | 11.4 ± 0.8 | addition |